Loss of ethane: 12 computed examples (electronic energies, gas phase; products apart; closed-shell steps only; machine-learned potential)

reaction energy in eV
CCBCCF | B=CCF.CC | 2.06 ± 0.02
CCC/C(S)=C(/C)P | C=C(S)C(C)=P.CC | 1.01 ± 0.02
CCC/C(=N\N)SCOC | C=C(N=N)SCOC.CC | 1.21 ± 0.03
CCC1(C)COCC=N1 | CC.CC1=NC=COC1 | 0.71 ± 0.03
C=C(CCC)C(C)SCC | C=C(CCC)C(C)=S.CC | 0.64 ± 0.03
CCOC(S)CC | CC.CCOC=S | 0.45 ± 0.02
CCP(N)C#CC(C)[SiH3] | CC.CC([SiH3])=C=C=PN | 1.04 ± 0.03
CBOC | B=O.CC | 0.04 ± 0.01
CC[C@H](N)[C@H](C)CN | CC.CC(C=N)CN | 0.74 ± 0.02
CC=C=C(CC)C(N)CC | CC.CC=C=C(C=N)CC | 0.61 ± 0.03
CCC(N)/C(C)=C(/C)CO | C/C(C=N)=C(\C)CO.CC | 0.60 ± 0.03
C=C(F)C(N)(CC)CC | C=C(F)/C(N)=C/C.CC | 0.75 ± 0.03